Loss of isocyanic acid, calculated (gas phase, electronic energies; closed-shell steps only; from a machine-learned potential, ±3 kJ/mol)

barrier in kJ/mol
- NC(=O)CC(O)COP(=O)(O)O → CC(O)COP(=O)(O)O.N=C=O: 397
- NC(=O)N1C(=O)CC(=O)NC1=O → N=C=O.O=C1CC(O)=NC(=O)N1: 114
- C=C1C=C(N)C1(N)C(N)=O → C=C1C=C(N)C1N.N=C=O: 415
- NC(=O)N1C=CCC1 → C1=NCCC1.N=C=O: 269
- NC(=O)N1C(=O)CC(=O)NC1=O → N=C=O.O=C1CC(=O)NC(O)=N1: 120
- NC(=O)CC(O)CC(=O)OO → CC(O)CC(=O)OO.N=C=O: 376